Calculated relative energies of isomers, kcal/mol (gas phase, electronic energies; best shapes found; ±0.6 kcal/mol)

| isomer | energy |
|---|---|
| C=NC(=C)/C=C/O | 0 |
| C/N=C1/CC1C=O | 12 |
| C/N=C1\CC1C=O | 13 |
| C=C1C(C=O)N1C | 19 |
| C=C1/C(=C\O)N1C | 37 |
| C=C=[N+](C)/C=C/[O-] | 41 |

| isomer | energy |
|---|---|
| C=C(C(N)=S)C(N)N | 0 |
| C=C(C(=N)S)C(N)N | 14 |
| CC1(C(N)N)SC1=N | 16 |
| C[C@@]1(C(=N)[S-])[NH2+][C@@H]1N | 27 |
| C[C@@]1(C(=N)[S-])[NH2+][C@H]1N | 28 |

| isomer | energy |
|---|---|
| CC(=N)C(C)(CF)C(=O)F | 0 |
| C=C(N)C(C)(CF)C(=O)F | 3 |
| C[C@@]1(CF)C(=N)C[C@@]1(O)F | 18 |
| C[C@@]1(CF)C(=N)C[C@]1(O)F | 19 |
| [CH-]=C([NH3+])C(C)(CF)C(=O)F | 69 |

| isomer | energy |
|---|---|
| NC(O)ONSC=S | 0 |
| N[C@@H]1ONS[C@@H](S)O1 | 1 |
| N=COC(S)SNO | 5 |
| NC(OC=S)ONS | 6 |
| NC1ON[SH+]C([S-])O1 | 45 |

| isomer | energy |
|---|---|
| CC(C)/C(S)=C\N | 0 |
| CC(C)C(=S)CN | 1 |
| C=C(S)C(C)(C)N | 3 |
| CC(C)=C(S)CN | 4 |
| CC(C)C1(S)CN1 | 14 |
| C=C(C)[C-](S)C[NH3+] | 53 |

| isomer | energy |
|---|---|
| CC1(Cl)CCC=CC1=S | 0 |
| C[C@@]12CCC=C[C@]1(Cl)S2 | 6 |
| CC1(S)CC=CC=C1Cl | 6 |
| CC(=S)C1(Cl)C=CCC1 | 10 |
| C=C1CCC=CC1(S)Cl | 13 |
| CC1(S)CCC=C=C1Cl | 51 |